Computed reactions, easiest found (gas phase, electronic energies; reactants and products apart; closed-shell steps only; ±0.6 kcal/mol)

Reactions of CNC1(C)CO1.COC1=C(Cl)C1

| product | barrier (kcal/mol) | reaction energy (kcal/mol) | kind |
|---|---|---|---|
| COC1([NH+](C)C2(C)CO2)C[C-]1Cl | 23.4 | +16.6 | addition |

Reactions of N[C@@]1(Cl)CO[C@@](F)(NS)O1

| product | barrier (kcal/mol) | reaction energy (kcal/mol) | kind |
|---|---|---|---|
| Cl.N=C1COC(F)(NS)O1 | 24.9 | +10.6 | loss of hydrogen chloride |
| F.NC1(Cl)CO/C(=N/S)O1 | 40.8 | +13.0 | loss of hydrogen fluoride |
| N=C(Cl)COC(O)(F)NS | 43.4 | +4.2 |  |
| NC(O)(Cl)CO/C(F)=N/S | 49.4 | +10.3 |  |
| NC(Cl)(CF)OC(=O)NS | 75.3 | -7.5 |  |

Reactions of CCC(C)C/C=C\N

| product | barrier (kcal/mol) | reaction energy (kcal/mol) | kind |
|---|---|---|---|
| CCC(C)CC[C]N | 64.1 | +33.9 | [1,2] hydrogen shift |
| C=CCC.C=CCN | 67.6 | +30.4 |  |
| C=CC=N.CCCC | 69.2 | +19.8 |  |
| CCC(C)CCC=N | 70.6 | -0.8 | [1,3] hydrogen shift |
| C[C@@H]1CC[C@H](CN)C1 | 100.7 | -10.9 |  |
| CC[C@H]1C[C@H](CN)C1 | 106.5 | +8.0 |  |

Reactions of CC1(C)COC=N1

| product | barrier (kcal/mol) | reaction energy (kcal/mol) | kind |
|---|---|---|---|
| CC1(C)CN1C=O | 56.7 | +16.2 | [1,3] shift of a group |
| [C-]#[N+]C(C)(C)CO | 70.2 | +18.5 |  |
| CC/C(C)=N\C=O | 70.5 | +3.5 |  |
| CC1(C)CO[C]N1 | 71.8 | +27.3 | [1,2] hydrogen shift |

Reactions of C=C(O)C(CC)CNNC

| product | barrier (kcal/mol) | reaction energy (kcal/mol) | kind |
|---|---|---|---|
| CCC(CNNC)C(C)=O | 58.6 | -8.5 | [1,3] hydrogen shift |
| C=C.CNNC/C=C(\C)O | 59.8 | +27.3 | loss of ethylene |
| C=C=C(CC)CNNC.O | 87.0 | +27.9 | loss of water |
| C=C=O.CCCCNNC | 90.1 | +17.5 | loss of ketene |

Reactions of C/C=C(/CC)C(=O)Cl

| product | barrier (kcal/mol) | reaction energy (kcal/mol) | kind |
|---|---|---|---|
| C=C/C(CC)=C(\O)Cl | 39.1 | +16.5 | [1,5] hydrogen shift |
| C=CC(=C=O)CC.Cl | 45.3 | +27.2 | loss of hydrogen chloride |
| C/C=C(\Cl)CC.[C-]#[O+] | 63.0 | +9.2 | loss of carbon monoxide |
| C=CC(Cl)(C=O)CC | 77.1 | +13.2 |  |
| C/C=C(\C=O)CCCl | 85.5 | +8.0 |  |